C#CO with 6 partners: lowest calculated barriers found (gas phase, electronic energies; reactants and products apart; ±0.5 kcal/mol)

phosphaethene: CPC=C=O, barrier 1 kcal/mol, ΔE -67 kcal/mol
furan: O=C=CC1C=COC1, barrier 22 kcal/mol, ΔE -37 kcal/mol
hydrogen fluoride: C=C=O.F, barrier 22 kcal/mol, ΔE -34 kcal/mol
methyl vinyl ether: COC(C)C=C=O, barrier 12 kcal/mol, ΔE -56 kcal/mol
1,3-butadiene: C=CC(C)C=C=O, barrier 17 kcal/mol, ΔE -53 kcal/mol
ethanol: C=C(O)OCC, barrier 40 kcal/mol, ΔE -49 kcal/mol